Calculated reaction path (gas phase, electronic energies; ±0.4 kcal/mol)

O=C=NCCO → OC1=NCCO1

Start (Å)
C 0.221 -0.793 -0.602
N -0.364 0.195 -1.478
C -1.158 1.083 -1.278
O -1.911 1.977 -1.251
C 0.719 -0.186 0.687
O -0.409 0.343 1.360
H 1.046 -1.265 -1.129
H -0.520 -1.560 -0.374
H 1.204 -0.965 1.281
H 1.449 0.598 0.468
H -0.116 0.946 2.044

Saddle point (Å), 54.3 kcal/mol above the start
C 0.346 -0.925 -0.667
N -0.456 0.056 -1.405
C -0.932 0.859 -0.576
O -1.470 1.975 -0.349
C 0.680 -0.238 0.676
O -0.533 0.496 0.905
H 1.247 -1.168 -1.223
H -0.225 -1.841 -0.509
H 0.841 -0.924 1.500
H 1.519 0.448 0.571
H -0.856 1.639 0.804

Product (Å), +2.9 kcal/mol from the start
C 0.418 -0.922 -0.717
N -0.473 0.100 -1.272
C -0.751 0.857 -0.302
O -1.581 1.893 -0.346
C 0.752 -0.426 0.703
O -0.197 0.642 0.920
H 1.310 -1.025 -1.332
H -0.095 -1.883 -0.705
H 0.608 -1.168 1.481
H 1.751 -0.002 0.776
H -1.580 2.307 0.522

Changing bonds at start, saddle and product (Å; atoms numbered as listed): O6–H11 0.96, 1.19, 2.20; C3–O6 2.84, 1.58, 1.36; O4–H11 3.89, 1.35, 0.96